[1,3] hydrogen shift, calculated reaction energy (gas phase, electronic energies; closed-shell steps only; ±0.6 kcal/mol)

(reaction energy; kcal/mol)
CNC(N)=C=C=C(Cl)C=O | C/N=C(/[NH3+])C#C/C(Cl)=C/[O-] | 33.9
CCOCC(=O)/C=C(\C)O | CCOCC(O)=C=C(C)O | 28.6
NB[C@@H](N=O)[C@@H]1CN1 | NB/C(=N/[O-])C1C[NH2+]1 | 22.8
CCCC(=O)P(O)CC(C)C | CC/C=C(\O)P(O)CC(C)C | 10.0
N=CC(=C=NN)C1CC1 | N=C/C(=C\N=N)C1CC1 | -4.3
C=C(PC)C(C)C | C/P=C(/C)C(C)C | -2.1
COC=C=C(S)C1CC1 | CO/C=C/C(=S)C1CC1 | -23.5
C[C@@H]1N[C@@]12C[C@H]2C=O | C[C@@H]1N[C@@]12C/C2=C/O | 21.3
CC=C=C=C(O)Cl | CC=C=CC(=O)Cl | -29.9
C/N=C(\Cl)C1CN=C(C)O1 | C=C1NCC(/C(Cl)=N/C)O1 | 16.5